Loss of hydrogen chloride: 7 computed examples (electronic energies, gas phase; closed-shell steps only; ±3 kJ/mol)

(barrier; kJ/mol)
C/C=C(\CBr)C(Cl)=C=C(C)N → C/C=C(/C#CC(C)=N)CBr.Cl: 98
O=CNC(Cl)O/C=C\O → Cl.O=C/N=C/O/C=C\O: 141
CC1=NC(Cl)(CO)OCO1 → CC1=N/C(=C/O)OCO1.Cl: 148
CC(C)OC(=N)Cl → CC(C)OC#N.Cl: 184
CS[C@]1(Cl)C[C@H]1CBr → CSC1=CC1CBr.Cl: 205
CC=C=C(Cl)C(C)(C)N → C=CC#CC(C)(C)N.Cl: 213
O=C(O)C(=O)CCCl → C=CC(=O)C(=O)O.Cl: 255